Addition, calculated barrier and reaction energy (gas phase, no zero-point energy; relative to separate molecules; closed-shell steps only)

(barrier, reaction energy; kJ/mol)
NNC1=NC1.OC1=NNC1 | NNC1(N2NCC2=O)CN1 | 0 ± 3 | -153 ± 3
CCSC=C=S.O=C1CON1 | CCS/C=C(\S)OC1=NOC1 | 68 ± 3 | -25 ± 3
C=CCC1CO1.C=[O+][O-] | C=CC[C@H]1O[C@@H]1COO | 83 ± 2 | -227 ± 2
FC1C=CN=C1.NC1(Br)CN1 | F[C@H]1CC=N[C@H]1N[C@@]1(Br)CN1 | 103 ± 3 | -109 ± 3
ClCC1CO1.O=[O+][O-] | OOO[C@H](Cl)[C@H]1CO1 | 111 ± 9 | -188 ± 2
C/C=C/N=O.O=C1NC12CC2 | C=C[C@H](N=O)[C@@]1(O)NC12CC2 | 146 ± 3 | -49 ± 3
C=C1NC(=O)S1.N=C=NO | CC1(C(=N)N=O)NC(=O)S1 | 148 ± 3 | -83 ± 9
CCCC=C=S.OC1=C([SiH3])C1 | CCC[C@H](C=S)[C@@]1([SiH3])CC1=O | 149 ± 3 | -168 ± 3
CC(=O)CC1CO1.S | C[C@](O)(S)C[C@@H]1CO1 | 157 ± 2 | -42 ± 2
COC(=O)C1CO1.S | CO[C@](O)(S)[C@@H]1CO1 | 158 ± 2 | 17 ± 2
C=C=CBr.FC1=NSCO1 | C#C[C@H](Br)[C@@]1(F)NSCO1 | 158 ± 3 | -71 ± 3
CC#CC1CO1.O=CO | C=C=C(C(O)O)C1CO1 | 168 ± 2 | -5 ± 2
N=C(CP)ON.NC=O | N=C(CP)ONC(N)O | 182 ± 3 | -12 ± 3
C=CC(=C)OC.C=CCC1CO1 | C=C=C(CCCCC1CO1)OC | 190 ± 2 | -30 ± 2
C=CC1CO1.C=COC | COC(C)C/C=C1/CO1 | 197 ± 2 | -68 ± 2
N#CC1CO1.[SiH4] | [SiH3]/N=C/C1CO1 | 204 ± 2 | -104 ± 2
COC(=O)C1CO1.P | CO[C@](O)(P)[C@@H]1CO1 | 223 ± 2 | 17 ± 2
COC(=O)C1CO1.P | CO[C@](O)(P)[C@H]1CO1 | 223 ± 2 | 6 ± 2
C=CC(=C)C.FC1CO1 | CC(C)=CCC1(F)CO1 | 229 ± 3 | -114 ± 3
C=N/C(P)=C\O.O=C=S | C=NC(=P)C(O)OC=S | 230 ± 3 | 108 ± 3
C#N.NC(=O)C1CO1 | N=CO/C(N)=C1\CO1 | 230 ± 3 | 132 ± 3
CSC1CO1.c1cc[nH]c1 | C1=C[C@H](CS[C@H]2CO2)NC1 | 280 ± 9 | 17 ± 3
NN.c1ccc(C2CO2)cc1 | NN[C@]1([C@@H]2CO2)C=CC=CC1 | 296 ± 3 | 61 ± 3
CCC1CO1.O=CO | OC(O)CCC1CO1 | 343 ± 1 | -4 ± 1
C=CO.FCC1CO1 | C[C@H](O)[C@@H]1O[C@@H]1CF | 385 ± 3 | -110 ± 2